[R]C=CN=[N+]=[N-]: computed barriers for 12 substituents R (gas phase, no zero-point energy; closed-shell steps only; lowest routes found)

R = methylsulfinyl: CS(=O)/C=C/N=[N+]=[N-] → CS(=O)C1C2N=NN21

barrier, kcal/mol
[N-]=[N+]=N/C=C/C(F)(F)F → FC(F)(F)[C@H]1[C@@H]2N=NN21: 79.2 ± 0.6
CC#C/C=C/N=[N+]=[N-] → CC#C[C@H]1[C@@H]2N=NN12: 73.3 ± 0.6
CS(=O)/C=C/N=[N+]=[N-] → CS(=O)C1C2N=NN21: 78.2 ± 0.6
[N-]=[N+]=N/C=C/c1ccc(F)cc1 → Fc1ccc([C@H]2[C@@H]3N=NN32)cc1: 71.5 ± 0.9
[N-]=[N+]=N/C=C/C(F)F → FC(F)[C@H]1[C@@H]2N=NN21: 78.0 ± 0.6
C#CC/C=C/N=[N+]=[N-] → C#CC[C@H]1[C@@H]2N=NN12: 74.0 ± 0.6
C=CN=[N+]=[N-] → C1C2N=NN12: 75.1 ± 0.4
[N-]=[N+]=N/C=C/Oc1ccccc1 → c1ccc(O[C@H]2[C@@H]3N=NN32)cc1: 66.5 ± 0.9
COc1ccc(/C=C/N=[N+]=[N-])cc1 → COc1ccc([C@H]2[C@@H]3N=NN32)cc1: 70.1 ± 1.0
CN(C)/C=C/N=[N+]=[N-] → CN(C)[C@H]1[C@@H]2N=NN21: 60.3 ± 0.6
CS(=O)(=O)/C=C/N=[N+]=[N-] → CS(=O)(=O)[C@H]1[C@@H]2N=NN21: 81.9 ± 0.6
COC(=O)/C=C/N=[N+]=[N-] → COC(=O)[C@H]1[C@@H]2N=NN21: 79.0 ± 0.6